Easiest reactions found, calculated (electronic energies, gas phase; products apart; closed-shell steps only)

Reactions of CCC(=C/O)/C(CO)=N/N
  CC/C(C=O)=C(\CO)NN   barrier 0.31 ± 0.03 eV   reaction energy 0.03 ± 0.03 eV

Reactions of C=C(CC1(S)CCC1)C(O)F
  C=C(C=O)CC1(S)CCC1.F   barrier 1.78 ± 0.03 eV   reaction energy 0.25 ± 0.03 eV
  C=C(C)C(O)F.S=C1CCC1   barrier 3.36 ± 0.03 eV   reaction energy 0.79 ± 0.03 eV
  O[C@@H](F)[C@@H]1C[C@H]2C[C@@](S)(C1)C2   barrier 4.45 ± 0.04 eV   reaction energy -0.84 ± 0.03 eV

Reactions of CCC(C)=C=C(F)CC
  C=C.CC#CC(F)CC   barrier 2.52 ± 0.03 eV   reaction energy 1.17 ± 0.03 eV
  C/C=C(/C)C#CCC.F   barrier 2.70 ± 0.03 eV   reaction energy 0.33 ± 0.03 eV
  C/C=C(\C)C#CCC.F   barrier 2.70 ± 0.03 eV   reaction energy 0.40 ± 0.03 eV
  CC=C=C=C(C)CC.F   barrier 2.90 ± 0.03 eV   reaction energy 0.77 ± 0.03 eV
  C=C.CCC(C)C#CF   barrier 3.00 ± 0.03 eV   reaction energy 2.02 ± 0.03 eV
  CCC1(C)C=C(F)CC1   barrier 4.38 ± 0.03 eV   reaction energy -1.18 ± 0.03 eV
  C=C(C#CF)CC.CC   barrier 4.54 ± 0.03 eV   reaction energy 1.80 ± 0.03 eV

Reactions of CCC(C)C(P)=S
  CCC(C)C(=P)S   barrier 1.52 ± 0.02 eV   reaction energy -0.02 ± 0.02 eV
  CC[C@@H](C)[C@@H]1PS1   barrier 1.81 ± 0.09 eV   reaction energy -0.66 ± 0.02 eV
  CCC(C)(P)C=S   barrier 2.23 ± 0.02 eV   reaction energy 0.08 ± 0.02 eV
  C[C@@H]1CC[C@]1(P)S   barrier 3.17 ± 0.02 eV   reaction energy 0.32 ± 0.02 eV

Reactions of CCNC(C)(C)N
  CC(C)=N.CCN   barrier 2.38 ± 0.02 eV   reaction energy 0.59 ± 0.02 eV
  CCN=C(C)C.N   barrier 2.56 ± 0.02 eV   reaction energy 0.44 ± 0.02 eV
  C=C(C)NCC.N   barrier 2.91 ± 0.02 eV   reaction energy 0.55 ± 0.02 eV
  C=C.CC(C)(N)N   barrier 3.06 ± 0.02 eV   reaction energy 0.83 ± 0.02 eV
  C.CCNC(C)=N   barrier 3.55 ± 0.02 eV   reaction energy 0.16 ± 0.02 eV
  C.CC/N=C(\C)N   barrier 3.61 ± 0.02 eV   reaction energy 0.25 ± 0.02 eV

Reactions of S=C1[C@@H]2CN=C[Si@H]1[SiH2]2
  C1=N[C@@H]2[C@H]3S[Si@@H]2[SiH2][C@@H]13   barrier 2.13 ± 0.03 eV   reaction energy -1.49 ± 0.02 eV
  [SiH3]C1C=NC=[SiH]C1=S   barrier 2.14 ± 0.03 eV   reaction energy 0.59 ± 0.02 eV